Calculated reactions (gas phase, no zero-point energy; reactants and products apart; closed-shell steps only)

CC(C=[CH2:4])=[CH2:3].N#C/[CH:2]=[CH:1]\F → CC1=C[CH2:4][C@@H:2](C#N)[C@@H:1](F)[CH2:3]1 ([4+2] cycloaddition): formed C1–C3, C2–C4; activation energy 22 ± 1 kcal/mol   ΔE -48 ± 1 kcal/mol

C=CC(=[CH2:3])[CH3:4].F/C=C\[C:1]#[N:2] → C=CC([CH2:3][C:1](/C=C\F)=[NH:2])=[CH2:4] (addition): broken C4–H5; formed C1–C3, N2–H5; activation energy 36 ± 1 kcal/mol   ΔE -6 ± 1 kcal/mol

C=C(C)[CH:3]=[CH2:4].F/C=[CH:1]\C#[N:2] → C=C(C)[CH:3]([N:2]=C=[C:1]=CF)[CH3:4] (addition): broken C1–H5; formed N2–C3, H5–C4; activation energy 51 ± 1 kcal/mol   ΔE 19 ± 1 kcal/mol

---

F[C:1]1([CH2:2][Br:3])C[CH2:4]1 → F[C:1]1([Br:3])C[CH2:4][CH2:2]1 (rearrangement): broken C1–C4, C2–Br3; formed C1–Br3, C2–C4; activation energy 58 ± 1 kcal/mol   ΔE -6 ± 1 kcal/mol

BrC[C:2]1([F:1])[CH2:3][CH2:4]1 → BrC[C:2](=[CH2:3])[CH2:4][F:1] (rearrangement): broken F1–C2, C3–C4; formed F1–C4; activation energy 67 ± 2 kcal/mol   ΔE -7 ± 1 kcal/mol

Br[CH2:3][C:2]1([F:1])CC1 → Br[CH:3]=[C:2]1CC1.[FH:1] (loss of hydrogen fluoride): broken F1–C2, C3–H4; formed F1–H4; activation energy 71 ± 1 kcal/mol   ΔE 24 ± 1 kcal/mol

F[C:1]1([CH2:2]Br)C[CH2:3]1 → F/[C:1](C[CH3:3])=[CH:2]\Br (rearrangement): broken C1–C3, C2–H4; formed C3–H4; activation energy 74 ± 2 kcal/mol   ΔE -7 ± 1 kcal/mol

BrC[C:2]1([F:1])C[CH2:3]1 → BrC[C:2]1=[CH:3]C1.[FH:1] (loss of hydrogen fluoride): broken F1–C2, C3–H4; formed F1–H4; activation energy 77 ± 1 kcal/mol   ΔE 37 ± 1 kcal/mol

---

C[C@@:1]1([NH2:2])C(=O)C[C@@H](NF)[NH:3]1 → C[C:1]1=[N:3]C(NF)CC1=O.[NH3:2] (loss of ammonia): broken C1–N2, N3–H4; formed N2–H4; activation energy 50 ± 1 kcal/mol   ΔE 8 ± 1 kcal/mol

C[C@@]1(N)C(=O)C[C@@H:2]([NH:3]F)[NH:1]1 → CC(N)(C(=O)C/[CH:2]=[N:3]/F)[NH2:1] (rearrangement): broken N1–C2, N3–H4; formed N1–H4; activation energy 52 ± 1 kcal/mol   ΔE 3 ± 1 kcal/mol

O=C1C[C@@H](NF)N[C@:2]1([CH3:1])[NH2:3] → O=C1CC(NF)N[C:2]1=[CH2:1].[NH3:3] (loss of ammonia): broken C1–H4, C2–N3; formed N3–H4; activation energy 65 ± 1 kcal/mol   ΔE 14 ± 1 kcal/mol

N[C@@]1([CH3:1])N[C@H]([NH:2][F:3])CC1=O → N[C@@]12N[C@@H](CC1=O)[NH:2][CH2:1]2.[FH:3] (loss of hydrogen fluoride): broken C1–H4, N2–F3; formed C1–N2, F3–H4; activation energy 68 ± 2 kcal/mol   ΔE -35 ± 1 kcal/mol

C[C@@:1]1(N)C(=[O:4])C[C@@H:3](NF)[NH:2]1 → C/[C:1](N)=C(\C[C:3](NF)=[NH:2])[OH:4] (rearrangement): broken C1–N2, C3–H5; formed O4–H5; activation energy 79 ± 2 kcal/mol   ΔE 9 ± 1 kcal/mol

C[C@]1(N)N[C@H:1]([NH:2][F:3])[CH2:4]C1=O → CC(N)(N[CH:1]=[NH:2])C(=O)[CH2:4][F:3] (rearrangement): broken C1–C4, N2–F3; formed F3–C4; activation energy 83 ± 1 kcal/mol   ΔE -38 ± 1 kcal/mol

---

CS[C:1](C(=S)C(F)[SH:3])=[O:2] → CS[C@@:1]1([OH:2])C(=S)[C@@H](F)[S:3]1 (rearrangement): broken S3–H4; formed C1–S3, O2–H4; activation energy 33 ± 1 kcal/mol   ΔE 14 ± 1 kcal/mol

C[S:1]C(=O)C(=S)C(F)[SH:2] → C[SH+:1]C(=O)C(=S)C(F)[S-:2] ([1,5] hydrogen shift): broken S2–H3; formed S1–H3; activation energy 42 ± 1 kcal/mol   ΔE 41 ± 1 kcal/mol

CSC(C(=S)[CH:2](F)S)=[O:1] → C/[S+]=C(/C([S-])=[C:2](/F)S)[OH:1] ([1,4] hydrogen shift): broken C2–H3; formed O1–H3; activation energy 46 ± 1 kcal/mol   ΔE 29 ± 1 kcal/mol

CSC(=O)C(=S)[CH:1]([F:2])[SH:3] → CSC(=O)C(=S)[CH:1]=[S:3].[FH:2] (loss of hydrogen fluoride): broken C1–F2, S3–H4; formed F2–H4; activation energy 52 ± 1 kcal/mol   ΔE 12 ± 1 kcal/mol

CSC(=O)C(=[S:1])[CH:2](F)S → CSC(=O)/C([SH:1])=[C:2](\F)S ([1,3] hydrogen shift): broken C2–H3; formed S1–H3; activation energy 62 ± 1 kcal/mol   ΔE 0 ± 1 kcal/mol

---

N#C/[CH:1]=C\C#[CH:2].O[CH:4]=[O:3] → N#C[C@H:1]1C=C=[CH:2][C@@H:4](O)[O:3]1 ([4+2] cycloaddition): formed C1–O3, C2–C4; activation energy 45 ± 1 kcal/mol   ΔE 23 ± 1 kcal/mol

N#C/[CH:1]=C\C#[CH:2].O[CH:4]=[O:3] → N#C[C@H:1]1C=C=[CH:2][O:3][C@@H:4]1O ([4+2] cycloaddition): formed C1–C4, C2–O3; activation energy 47 ± 1 kcal/mol   ΔE 19 ± 1 kcal/mol

N#C/[CH:1]=C\C#[CH:2].O=[CH:3]O → N#C[CH2:1]C=C=[CH:2][C:3](=O)O (addition): broken C3–H4; formed C1–H4, C2–C3; activation energy 59 ± 1 kcal/mol   ΔE -28 ± 1 kcal/mol

---

C(=[O:3])[OH:4].N#C/[CH:1]=[CH:2]\C#N → N#C[CH:1]([CH2:2]C#N)[O:3]C=[O:4] (addition): broken O4–H5; formed C1–O3, C2–H5; activation energy 40 ± 1 kcal/mol   ΔE -11 ± 1 kcal/mol

N#C/C=C\[C:1]#[N:2].O=C[OH:3] → N#C/C=C\[C:1](=[NH:2])[O:3]C=O (addition): broken O3–H4; formed C1–O3, N2–H4; activation energy 52 ± 1 kcal/mol   ΔE -2 ± 1 kcal/mol

N#C/[CH:1]=C\C#[N:2].O[CH:4]=[O:3] → N#C[C@H:1]1C=C=[N:2][C@H:4](O)[O:3]1 ([4+2] cycloaddition): formed C1–O3, N2–C4; activation energy 56 ± 1 kcal/mol   ΔE 51 ± 1 kcal/mol

N#C/C=C\[C:1]#[N:2].O=[CH:3][OH:4] → N#C/C=C\[C:1](=[N:2]\[CH:3]=O)[OH:4] (two become one): broken C3–O4; formed C1–O4, N2–C3; activation energy 61 ± 1 kcal/mol   ΔE -9 ± 1 kcal/mol

N#C/[CH:1]=C\C#[N:2].O=[CH:3]O → N#C[CH:1](C=C=[NH:2])[C:3](=O)O (addition): broken C3–H4; formed C1–C3, N2–H4; activation energy 75 ± 1 kcal/mol   ΔE 0 ± 1 kcal/mol